Isomers by computed energy, kcal/mol (gas phase, no zero-point energy; best shapes found; ±0.8 kcal/mol)

| isomer | energy |
|---|---|
| C[SiH2]OC(=S)Cc1ccco1 | 0.0 |
| [SiH3]COC(=S)Cc1ccco1 | 45.7 |
| [SiH3]COC(=S)/C=C1\C=CCO1 | 53.2 |
| [SiH3]COC1=C[C@H]2OC=C[C@H]2S1 | 59.5 |
| [SiH3][C@H]1OC(=S)C[C@H]2C=C[C@H]1O2 | 117.3 |

| isomer | energy |
|---|---|
| NCCC[Si](N)=S | 0.0 |
| CC(CN)[Si](N)=S | 2.2 |
| NC[C@H]1C[Si@]1(N)S | 28.4 |
| N=[Si](S)CCCN | 33.1 |